[4+2] cycloaddition, calculated (gas phase, electronic energies; relative to the pair in contact; closed-shell steps only; machine-learned potential, ±0.04 eV)

barrier in eV
- C=[NH2+].Fc1ccco1 → F[C@@]12C=C[C@@H]([NH2+]C1)O2: 0.19
- O=CCc1ccccc1.O=[N+]=O → O=CCC1=C[C@@H]2C=C[C@H]1[N+](=O)O2: 0.48
- O=CCc1ccccc1.O=[N+]=O → O=CCC1=C[C@@H]2C=C[C@H]1O[N+]2=O: 0.59
- C=[NH2+].Nc1ccc(-c2ccco2)cc1 → NC1=C[C@@H]2C[NH2+][C@H]1C=C2c1ccco1: 0.80
- C=C[O-].CC(=O)Oc1ccco1 → CC(=O)O[C@@]12C=C[C@@H](C[C@@H]1[O-])O2: 1.33
- [CH2-]C#N.c1coc(-c2ccco2)c1 → C=C1[N-][C@@H]2C=COC2=C2OC=C[C@@H]12: 2.87